Calculated relative energies of isomers, kJ/mol (gas phase, electronic energies; best shapes found; ±1.2 kJ/mol)

| isomer | energy |
|---|---|
| O=C=C[SiH3] | 0 |
| C#CO[SiH3] | 79 |
| O=CC=[SiH2] | 99 |
| OC1=C[SiH2]1 | 125 |
| OC#C[SiH3] | 127 |
| [O+]#CC[SiH2-] | 174 |